Computed reactions, easiest found (electronic energies, gas phase; relative to separate molecules; ±0.8 kcal/mol)

reactant: C=C(C)C(F)(F)F.c1c[nH]cn1
product: C[C@@]1(C(F)(F)F)C[C@@H]2N=C[C@H]1N2
barrier: 27.4 kcal/mol
reaction energy: -5.9 kcal/mol

reactant: C=C(C)C(F)(F)F.c1c[nH]cn1
product: C=C(CC1CNC=N1)C(F)(F)F
barrier: 46.2 kcal/mol
reaction energy: -1.4 kcal/mol

reactant: C=C(C)C(F)(F)F.c1c[nH]cn1
product: C[C@@H](C[C@H]1C=NC=N1)C(F)(F)F
barrier: 49.9 kcal/mol
reaction energy: -9.1 kcal/mol

reactant: C=C(C)C(F)(F)F.c1c[nH]cn1
product: C[C@@H](C[C@@H]1C=NC=N1)C(F)(F)F
barrier: 50.4 kcal/mol
reaction energy: -9.5 kcal/mol

reactant: C=C(C)C(F)(F)F.c1c[nH]cn1
product: CC(Cn1ccnc1)C(F)(F)F
barrier: 56.4 kcal/mol
reaction energy: -21.5 kcal/mol

reactant: C=C(C)C(F)(F)F.c1c[nH]cn1
product: C/C(=C\C1C=NCN1)C(F)(F)F
barrier: 62.1 kcal/mol
reaction energy: +6.3 kcal/mol

reactant: C=C(C)C(F)(F)F.c1c[nH]cn1
product: C=C(CC1N=CCN1)C(F)(F)F
barrier: 66.3 kcal/mol
reaction energy: +6.1 kcal/mol